[1,2] hydrogen shift: 10 computed examples (electronic energies, gas phase; closed-shell steps only; from a machine-learned potential, ±0.02 eV)

(reaction energy; eV)
COC1=CBC=NC1C>>COC1=C[BH2-]C#[N+]C1C  1.28
COC1=CBC=NC1C>>COC1=C[BH-]=C=[NH+]C1C  1.77
COCSCOC>>[CH2-][OH+]CSCOC  3.60
CC1=NC(=[SH+])C[BH-]1Br>>CC1N=C(S)CB1Br  -0.81
C=C1CCN=N1>>C=C1CC=[NH+][N-]1  0.74
B1NCC2OC=C12>>B1NCC2=[O+][CH-]C12  1.43
C/C=N/NC#CNC>>C/C=N/N[C]/C=N\C  0.39
O=NC1=NNN1>>[O-]/N=C1\NN=[NH+]1  0.09
CC#CO/C(=C\N(C)P)CC>>CC#COC([C]N(C)P)CC  1.52
F[C@]1(Br)N2C[Si@H]21>>FC1(Br)[NH+]2C[Si-]21  -0.29